Calculated reactions, lowest barriers found (gas phase, no zero-point energy; relative to separate molecules; machine-learned potential, ±0.8 kcal/mol)

Start: C=CO.CC(C)CC(=O)Cl
* CC(C)CC(O)(Cl)CC=O, Ea = 20.1 kcal/mol   reaction energy -15.4 kcal/mol  (addition)
* CC(C)CC(=O)CC(O)Cl, Ea = 32.8 kcal/mol   reaction energy -20.7 kcal/mol
* CC(C)CC(Cl)OCC=O, Ea = 58.3 kcal/mol   reaction energy -2.3 kcal/mol  (addition)

Start: C=CO.NC(=O)CC(=O)Cl
* NC(O)(CC=O)CC(=O)Cl, Ea = 25.4 kcal/mol   reaction energy -9.4 kcal/mol  (addition)
* C=COC(O)(Cl)CC(N)=O, Ea = 44.0 kcal/mol   reaction energy -5.0 kcal/mol  (addition)

Start: C=CO.O=C(Cl)COC(F)(F)F
* O=CCC(O)(Cl)COC(F)(F)F, Ea = 15.5 kcal/mol   reaction energy -21.9 kcal/mol  (addition)
* CC(O)O/C(Cl)=C\OC(F)(F)F, Ea = 35.5 kcal/mol   reaction energy -3.0 kcal/mol  (addition)
* C=COC(O)(Cl)COC(F)(F)F, Ea = 38.5 kcal/mol   reaction energy -5.0 kcal/mol  (addition)
* OCCO/C(Cl)=C/OC(F)(F)F, Ea = 50.0 kcal/mol   reaction energy 7.5 kcal/mol  (addition)
* O=CCOC(Cl)COC(F)(F)F, Ea = 52.2 kcal/mol   reaction energy -5.9 kcal/mol  (addition)

Start: C=CO.O=C(Cl)Cc1cccs1
* O=CCC(O)(Cl)Cc1cccs1, Ea = 17.8 kcal/mol   reaction energy -19.8 kcal/mol  (addition)
* O=CC[C@H]1C=CS[C@@H]1CC(=O)Cl, Ea = 39.6 kcal/mol   reaction energy -14.6 kcal/mol  (addition)
* C=COC1C=C(CC(=O)Cl)SC1, Ea = 50.3 kcal/mol   reaction energy 4.1 kcal/mol  (addition)